[1,3] shift of a group, calculated (electronic energies, gas phase; closed-shell steps only; machine-learned potential)

barrier, reaction energy in eV
- C/C=C(/C)[C@@]1(O)C[C@H]1C → CC1=C(O)[C@H](C)C[C@H]1C: 2.35 ± 0.09, -1.26 ± 0.02
- CC(=O)O/C=C/CS → CC(=O)C(C=O)CS: 2.53 ± 0.03, 0.09 ± 0.02
- C=C(O)C1CB1OC → COB1CC=C(O)C1: 0.33 ± 0.03, -1.65 ± 0.02
- CC1=C(F)OCC1=N → CC1(C(=O)F)CC1=N: 2.50 ± 0.09, 0.49 ± 0.02
- OC/C=C/CS → C=CC(S)CO: 2.56 ± 0.09, -0.03 ± 0.02
- BC(O)C#C → BC=C=CO: 2.85 ± 0.02, -0.43 ± 0.02
- C[C@@H]1C=C[C@@](F)(Cl)C1 → C[C@H]1CC(F)=C[C@@H]1Cl: 1.93 ± 0.02, 0.06 ± 0.02
- CC/C(C)=C(/CN)CF → C=C(CN)C(C)(F)CC: 2.55 ± 0.03, -0.23 ± 0.03
- CC#CC(O)(CN)CF → CC(O)=C=C(CN)CF: 3.00 ± 0.03, 0.07 ± 0.03
- C=CS/C(C=O)=N\C → C/N=C(/C=O)CC=S: 2.25 ± 0.03, -0.09 ± 0.02
- O/C=C1/[C@H](Cl)OC[C@@H]1O → O[C@H](Cl)C1=COC[C@@H]1O: 1.28 ± 0.03, 0.07 ± 0.03
- O/C=C\CS → C=CC(O)S: 2.15 ± 0.02, 0.14 ± 0.02
- CP(C)/C=C/CS → C=CC(S)P(C)C: 2.52 ± 0.09, 0.04 ± 0.02
- O=C1OCCBC1Cl → Cl/C=C1/OBCCO1: 0.96 ± 0.02, -0.36 ± 0.02
- C=C(C)SO → CC(=S)CO: 2.63 ± 0.02, -0.51 ± 0.02
- Cl[C@@H]1N=C=C2C=C[C@H]21 → N#C[C@]12C=C[C@H]1[C@@H]2Cl: 0.52 ± 0.09, -2.61 ± 0.09
- CCC(=C=O)N(C)O → CC/C(=N/C)C(=O)O: 1.51 ± 0.02, -2.72 ± 0.02
- SC/C=C/Cl → C=CC(S)Cl: 2.24 ± 0.02, 0.08 ± 0.02
- C=C1OC=C(C)N1O → CC1=CO/C(=N\O)C1: 3.28 ± 0.09, -0.73 ± 0.02
- C=NCSCF → C=[N+](CF)C[S-]: 2.83 ± 0.02, 1.17 ± 0.02